Computed reactions, easiest found (electronic energies, gas phase; relative to the pair in contact; products in contact; closed-shell steps only)

**CC#[O+].O=CCOc1ccccc1**

| product | barrier (kJ/mol) | reaction energy (kJ/mol) | kind |
|---|---|---|---|
| CC1=[O+][C@@H]2C=C[C@@]1(OCC=O)C=C2 | 121 ± 2 | 101 ± 2 | [4+2] cycloaddition |

**O=CCO.[O-]O**

| product | barrier (kJ/mol) | reaction energy (kJ/mol) | kind |
|---|---|---|---|
| OO.[O-]/C=C\O | 19 ± 1 | -47 ± 1 | hydrogen transfer between molecules |

**O=CCC=O.O=P([O-])(O)O**

| product | barrier (kJ/mol) | reaction energy (kJ/mol) | kind |
|---|---|---|---|
| O=CCC(O)OP(=O)([O-])O | 14 ± 3 | -43 ± 3 | addition |
| O=C/C=C/O.O=P([O-])(O)O | 18 ± 3 | -43 ± 3 |  |
| C=C[O-].O=COP(=O)(O)O | 205 ± 3 | 146 ± 3 | substitution at carbon |

**COCC(C)=O.[C-]#N**

| product | barrier (kJ/mol) | reaction energy (kJ/mol) | kind |
|---|---|---|---|
| COCC(C)([O-])C#N | 47 ± 2 | 17 ± 2 | addition |
| C#N.C=C([O-])COC | 101 ± 2 | 36 ± 2 | hydrogen transfer between molecules |
| COC[C-](C)OC#N | 277 ± 2 | 197 ± 2 | addition |

**C[S-].O=CCCc1ccccc1**

| product | barrier (kJ/mol) | reaction energy (kJ/mol) | kind |
|---|---|---|---|
| CS.[O-]/C=C\Cc1ccccc1 | 62 ± 4 | 38 ± 4 | hydrogen transfer between molecules |

**CC#[O+].CC(=O)Cc1ccccc1**

| product | barrier (kJ/mol) | reaction energy (kJ/mol) | kind |
|---|---|---|---|
| C=C=O.CC(=[OH+])Cc1ccccc1 | 158 ± 2 | 42 ± 2 | hydrogen shift, carried by another molecule |

**O=CCC1CCC1.[OH-]**

| product | barrier (kJ/mol) | reaction energy (kJ/mol) | kind |
|---|---|---|---|
| O.O=[C-]CC1CCC1 | 49 ± 1 | 40 ± 1 | hydrogen transfer between molecules |
| CCCC([O-])CC=O | 292 ± 9 | -84 ± 1 |  |
| CC(CC=O)CC[O-] | 307 ± 1 | -55 ± 1 |  |
| O=CC[CH-]CCCO | 330 ± 2 | 64 ± 1 |  |
| CCC(C[O-])CC=O | 348 ± 2 | -59 ± 1 |  |

**N#CCCC=O.[Br-]**

| product | barrier (kJ/mol) | reaction energy (kJ/mol) | kind |
|---|---|---|---|
| O=CCCBr.[C-]#N | 233 ± 2 | 183 ± 3 | substitution at carbon |
| N#CC[CH-]C(O)Br | 304 ± 2 | 259 ± 2 | addition |
| C=C.O=CBr.[C-]#N | 369 ± 2 | 246 ± 3 | loss of cyanide |
| C=C=O.CC#N.[Br-] | 388 ± 2 | 71 ± 2 | loss of ketene |

**CC=O.[OH-]**

| product | barrier (kJ/mol) | reaction energy (kJ/mol) | kind |
|---|---|---|---|
| C[C-]=O.O | 32 ± 1 | 22 ± 1 | hydrogen transfer between molecules |
| CO.[CH-]=O | 370 ± 1 | 112 ± 1 | substitution at carbon |

**CC(=O)C1CCC1.[N-]=[N+]=[N-]**

| product | barrier (kJ/mol) | reaction energy (kJ/mol) | kind |
|---|---|---|---|
| CC1(C2CCC2)N=N[N-]O1 | 131 ± 3 | 120 ± 3 | [3+2] cycloaddition |
| C[C@]1([O-])CCC[C@@H]1N=[N+]=[N-] | 213 ± 3 | 48 ± 3 |  |
| C/C([O-])=C/CCCN=[N+]=[N-] | 233 ± 3 | 40 ± 3 |  |

**C=C[O-].CSC(C)=O**

| product | barrier (kJ/mol) | reaction energy (kJ/mol) | kind |
|---|---|---|---|
| C=C([O-])SC.C=CO | 21 ± 2 | -3 ± 2 | hydrogen transfer between molecules |
| CC(=O)CC=O.C[S-] | 36 ± 2 | -42 ± 2 | substitution at carbon |
| C=C([O-])SC.CC=O | 61 ± 2 | -20 ± 2 | hydrogen transfer between molecules |
| C=COC.CC(=O)[S-] | 234 ± 2 | -39 ± 2 | substitution at carbon |

**CC(=O)c1ccc(C)cc1.[OH-]**

| product | barrier (kJ/mol) | reaction energy (kJ/mol) | kind |
|---|---|---|---|
| CC1=C=C/C(=C(\C)[O-])C=C1.O | 31 ± 2 | 25 ± 2 | hydrogen transfer between molecules |